Easiest reactions found, calculated (gas phase, electronic energies; reactants and products apart)

# C#CNOCN.O=C=C1NC1=O
1. C=C=NOCN.O=C=NC#CO; reaction energy -31.5 ± 0.8 kcal/mol, Ea = 10.6 ± 0.8 kcal/mol
2. NCON=C=CC1(O)NC1=C=O; reaction energy -36.4 ± 0.8 kcal/mol, Ea = 17.0 ± 0.8 kcal/mol
3. NCONC1=CC2([C]O1)NC2=O; reaction energy -23.6 ± 0.9 kcal/mol, Ea = 23.2 ± 0.9 kcal/mol

# [BH2-]1C2[NH+]=CN12
1. BN1C=[NH+][CH-]1; reaction energy 4.4 ± 0.4 kcal/mol, Ea = 15.7 ± 0.3 kcal/mol

# C/C=C(/OC)C(=S)C(C)=O
1. C=C/C(OC)=C(\S)C(C)=O; reaction energy -1.4 ± 0.7 kcal/mol, Ea = 26.1 ± 0.7 kcal/mol
2. C=C/C(OC)=C1/SC1(C)O; reaction energy 12.1 ± 0.7 kcal/mol, Ea = 43.6 ± 0.8 kcal/mol
3. C=O.CC=C=C(S)C(C)=O; reaction energy 21.6 ± 0.7 kcal/mol, Ea = 52.0 ± 0.8 kcal/mol
4. C=C1OC(CC)(OC)C1=S; reaction energy 9.2 ± 0.7 kcal/mol, Ea = 62.8 ± 0.7 kcal/mol
5. C=C[C@]1(OC)O[C@@H](C)C1=S; reaction energy 16.8 ± 0.7 kcal/mol, Ea = 66.4 ± 0.7 kcal/mol

# N[C@H](O)[C@@H]1C=C1O
1. N.O=CC1C=C1O; reaction energy 8.4 ± 0.5 kcal/mol, Ea = 40.9 ± 0.5 kcal/mol
2. NC(O)CC=C=O; reaction energy -40.9 ± 0.5 kcal/mol, Ea = 58.7 ± 0.5 kcal/mol

# C=NC1=C(C)C(=O)SC1
1. C=C1C(=O)SC/C1=N/C; reaction energy 8.2 ± 0.6 kcal/mol, Ea = 37.8 ± 0.7 kcal/mol
2. CC12CN=C1CSC2=O; reaction energy 20.6 ± 0.6 kcal/mol, Ea = 48.4 ± 0.6 kcal/mol
3. C=NC1(C(C)=C=O)CS1; reaction energy 36.9 ± 0.6 kcal/mol, Ea = 51.0 ± 0.6 kcal/mol
4. C=NC(C=S)C(C)=C=O; reaction energy 42.0 ± 0.6 kcal/mol, Ea = 60.1 ± 0.6 kcal/mol
5. C=N/C(=C/S)C(C)=C=O; reaction energy 37.9 ± 0.6 kcal/mol, Ea = 67.4 ± 0.6 kcal/mol

# CCC/C(S)=C(/C)P
1. CCCC(=S)C(C)P; reaction energy -1.8 ± 0.6 kcal/mol, Ea = 49.9 ± 0.6 kcal/mol
2. C=C(P)C(=S)CCC.[H][H]; reaction energy 33.4 ± 0.6 kcal/mol, Ea = 57.2 ± 0.6 kcal/mol
3. C=C.C=C(S)C(C)P; reaction energy 30.0 ± 0.6 kcal/mol, Ea = 61.0 ± 0.6 kcal/mol
4. CCCC(S)C(C)=P; reaction energy 1.6 ± 0.6 kcal/mol, Ea = 65.6 ± 0.6 kcal/mol
5. C=C(S)C(C)=P.CC; reaction energy 23.4 ± 0.6 kcal/mol, Ea = 74.4 ± 0.6 kcal/mol
6. CC(P)=C=S.CCC; reaction energy 23.5 ± 0.6 kcal/mol, Ea = 75.3 ± 0.6 kcal/mol
7. C.CCCC(S)=C=P; reaction energy 27.8 ± 0.6 kcal/mol, Ea = 99.0 ± 2.1 kcal/mol

# C[C@H](OC=N)O[C@@H](N)O
1. CC(O)OC=N.NC=O; reaction energy -3.4 ± 0.6 kcal/mol, Ea = 31.5 ± 0.6 kcal/mol
2. CC(OC=N)OC=O.N; reaction energy 1.9 ± 0.6 kcal/mol, Ea = 43.3 ± 0.6 kcal/mol
3. C=COC(N)O.NC=O; reaction energy 10.7 ± 0.6 kcal/mol, Ea = 47.6 ± 0.6 kcal/mol
4. CC(O)OC=N.N=CO; reaction energy 7.4 ± 0.6 kcal/mol, Ea = 59.7 ± 0.6 kcal/mol
5. CC(OC=N)OC=N.O; reaction energy 11.8 ± 0.6 kcal/mol, Ea = 60.5 ± 0.6 kcal/mol
6. C=COC=N.NC(O)O; reaction energy 24.1 ± 0.6 kcal/mol, Ea = 72.1 ± 0.6 kcal/mol

# C=NC(=O)/C(=N\C)C(=N)S
1. C/N=C1\C([O-])=NC[NH+]=C1S; reaction energy 11.1 ± 0.7 kcal/mol, Ea = 20.2 ± 0.7 kcal/mol
2. C=[NH+]C(=O)/C(=N\C)C(=N)[S-]; reaction energy 31.2 ± 0.7 kcal/mol, Ea = 36.5 ± 0.7 kcal/mol
3. C=NC(=O)/C(=N\C)C(N)=S; reaction energy -11.3 ± 0.7 kcal/mol, Ea = 38.5 ± 0.7 kcal/mol
4. C/N=C1/C(=N)SCNC1=O; reaction energy -19.7 ± 0.7 kcal/mol, Ea = 43.5 ± 0.7 kcal/mol

# C/N=C/C1NS1.O/C=C(/Cl)CO
1. CN[C@H]([C@H]1NS1)[C@H](O)/C(Cl)=C\O; reaction energy -15.1 ± 0.9 kcal/mol, Ea = 35.5 ± 0.8 kcal/mol
2. C=N[C@H]([C@H](O)[C@H](Cl)CO)[C@H]1NS1; reaction energy -23.9 ± 0.8 kcal/mol, Ea = 37.9 ± 0.8 kcal/mol
3. C=N[C@H]([C@@H](O)[C@@H](Cl)CO)[C@H]1NS1; reaction energy -19.9 ± 0.8 kcal/mol, Ea = 44.3 ± 0.8 kcal/mol

# CC[C@H](F)S[C@H](C)Br
1. Br.C=CSC(F)CC; reaction energy 21.9 ± 0.6 kcal/mol, Ea = 49.2 ± 0.6 kcal/mol
2. C/C=C\SC(C)Br.F; reaction energy 13.6 ± 0.6 kcal/mol, Ea = 55.5 ± 0.6 kcal/mol
3. C/C=C/SC(C)Br.F; reaction energy 13.6 ± 0.6 kcal/mol, Ea = 55.7 ± 0.6 kcal/mol
4. Br.C[C@@H]1CC[C@H](F)S1; reaction energy 0.1 ± 0.6 kcal/mol, Ea = 65.1 ± 0.6 kcal/mol
5. C=CBr.CCC(F)S; reaction energy 27.5 ± 0.6 kcal/mol, Ea = 74.4 ± 2.1 kcal/mol
6. C[C@H](Br)S[C@H](C)CF; reaction energy 1.7 ± 0.6 kcal/mol, Ea = 87.9 ± 0.6 kcal/mol
7. CC(F)Br.CCC=S; reaction energy 22.7 ± 0.6 kcal/mol, Ea = 88.3 ± 0.6 kcal/mol

# NCNC(CN)=C([SiH3])[SiH3]
1. C=N.N=C(CN)C([SiH3])[SiH3]; reaction energy 16.6 ± 0.6 kcal/mol, Ea = 44.1 ± 0.6 kcal/mol
2. C=NC(CN)=C([SiH3])[SiH3].N; reaction energy 18.6 ± 0.6 kcal/mol, Ea = 46.7 ± 0.6 kcal/mol
3. NCC([N-]C[NH3+])=C([SiH3])[SiH3]; reaction energy 29.6 ± 0.6 kcal/mol, Ea = 48.8 ± 0.6 kcal/mol
4. NCNC1(C([SiH3])[SiH3])CN1; reaction energy 16.3 ± 0.6 kcal/mol, Ea = 63.3 ± 0.6 kcal/mol

# CC[C@H]1[C@@H](C)[C@@H](C)N1N
1. CCC[C@@H](C)[C@@H](C)N=N; reaction energy -4.5 ± 0.6 kcal/mol, Ea = 52.3 ± 2.1 kcal/mol
2. CC[C@H](C)[C@H](CC)N=N; reaction energy -6.7 ± 0.6 kcal/mol, Ea = 97.3 ± 0.6 kcal/mol